[3+2] cycloaddition, calculated reaction energy and barrier (gas phase, no zero-point energy; relative to separate molecules; ±0.7 kcal/mol)

reaction energy, barrier in kcal/mol
C=[N+](C)[O-].O=CCc1cccs1 | CN1COC(Cc2cccs2)O1 | -22 | 4
C=[N+]=[N-].CC=O | CC1CN=NO1 | -12 | 14
CC(=O)c1ccco1.O=[O+][O-] | CC(=O)[C@@]12OC=C[C@@H]1OOO2 | -42 | 7
C=[N+](C)[O-].CC(=O)CF | CN1COC(C)(CF)O1 | -17 | 9
C#[N+][O-].CC(C)(C)CC=O | CC(C)(C)CC1OC=NO1 | -36 | 14
O=CCc1ccc([N+](=O)[O-])cc1.[N-]=[N+]=N | O=CCC1=CC=C([N+](=O)[O-])[C@@H]2N=NN[C@H]12 | +8 | 34
CC(=O)NCC=O.[N-]=[N+]=N | CC1(NCC=O)N=NNO1 | +34 | 50
CC(=O)NCC=O.[N-]=[N+]=N | CC(=O)NCC1NN=NO1 | +3 | 26
C=C(S)N=N.C=NC1=CC1 | C=N[C@@]12C[C@@H]1CC(S)=[N+]2[NH-] | -51 | 21
C=[O+][O-].CC(C)=O | CC1(C)OCOO1 | -53 | -6
C=[O+][O-].O=CCc1ccncc1 | c1cc(CC2OCOO2)ccn1 | -55 | -9
C#[N+][O-].CC=O | CC1OC=NO1 | -37 | 14
C=[N+](C)[O-].CC(=O)C=O | CN1COC(C)(C=O)O1 | -19 | 4
C=[O+][O-].CC=O | CC1OCOO1 | -55 | -7
C=[N+](C)[O-].CC(=O)OCC=O | CN1COC(C)(OCC=O)O1 | -7 | 16
C#[N+][O-].CC(=O)c1ccccc1 | CC(=O)C1=CC=C[C@@H]2C=NO[C@H]12 | -12 | 22